Computed reactions and their energies (electronic energies, gas phase; reactants and products apart; closed-shell steps only)

reactant: CP(C)COC(=O)Cc1ccco1
product: CP(C)CO/C(O)=C/c1ccco1
reaction energy: 74 ± 4 kJ/mol

reactant: CP(C)COC(=O)Cc1ccco1
product: CP(C)COC(=O)C=C=C/C=C\O
reaction energy: 147 ± 4 kJ/mol

reactant: CP(C)COC(=O)Cc1ccco1
product: CP(C)COC(=O)CC=C=CC=O
reaction energy: 118 ± 4 kJ/mol

---

reactant: CC(=O)CCOC(=O)CC(C)C
product: C=CC(C)=O.CC(C)CC(=O)O
reaction energy: 61 ± 2 kJ/mol

reactant: CC(=O)CCOC(=O)CC(C)C
product: CC(C)CC(=O)CC(=O)CCO
reaction energy: 61 ± 2 kJ/mol

reactant: CC(=O)CCOC(=O)CC(C)C
product: C=C=O.CCOC(=O)CC(C)C
reaction energy: 113 ± 2 kJ/mol

---

reactant: CC(N)CN=C(N)N
product: CC(N)CNC(=N)N
reaction energy: 7 ± 2 kJ/mol

---

reactant: C=C(C)COC(C)=O.CCO
product: CCOC(C)(C)COC(C)=O
reaction energy: -75 ± 2 kJ/mol

---

reactant: N=C1CCN1CF
product: C=NCCC(=N)F
reaction energy: -15 ± 2 kJ/mol

reactant: N=C1CCN1CF
product: C=C.N=C=NCF
reaction energy: 93 ± 2 kJ/mol

reactant: N=C1CCN1CF
product: N#CCCNCF
reaction energy: -61 ± 2 kJ/mol

reactant: N=C1CCN1CF
product: NC1=CCN1CF
reaction energy: 67 ± 2 kJ/mol

reactant: N=C1CCN1CF
product: N=C=CCNCF
reaction energy: 54 ± 2 kJ/mol

reactant: N=C1CCN1CF
product: CCN(C#N)CF
reaction energy: -24 ± 2 kJ/mol

---

reactant: COC(=O)CN(C)C.F
product: CN(C)CC(=O)F.CO
reaction energy: 41 ± 3 kJ/mol